Calculated relative energies of isomers, kJ/mol (gas phase, no zero-point energy; best shapes found; from a machine-learned potential, ±2 kJ/mol)

isomer,energy
OC1=C(F)NBO1,0
O=C=C(F)NBO,52
OC1=[O+][BH2-]N=C1F,94
[OH+]=C(F)C12N[BH-]1O2,114

isomer,energy
C=CC1(C)C(=S)C/C1=C/F,0
C=CC(=C)/C(CF)=C1\CS1,6
C=CC(=C)C1(CF)CC1=S,45
C=C=CCSC1=C(CF)C1,177

isomer,energy
CC(=[NH2+])c1ccco1,0
CC(=N)C1C=CC=[O+]1,167
C=C(N)C1C=CC=[O+]1,179
CC(=[NH2+])C1=CC1C=O,237

isomer,energy
C[C@H]1CCC(=N)[C@H]1CF,0
C=C(C)C(CF)C(=C)N,78
C=C1C[C@](C)(N)[C@@H]1CF,106